Calculated reactions (gas phase, no zero-point energy; closed-shell steps only; from a machine-learned potential, ±3 kJ/mol)

C[C@]1(N)OC[C@](O)(F)S1
1. CC([NH3+])([S-])OCC(=O)F; barrier 66 kJ/mol
2. CC1(N)OCC(=O)S1.F; barrier 146 kJ/mol
3. CC(=N)OCC(O)(F)S; barrier 167 kJ/mol
4. CC(N)(S)OCC(=O)F; barrier 200 kJ/mol
5. CC(=N)SC(O)(F)CO; barrier 230 kJ/mol

CCC/C(Cl)=C/F
1. C=C.C=C(Cl)CF; barrier 257 kJ/mol
2. CCC=C=CF.Cl; barrier 329 kJ/mol
3. CCC/C=C(/F)Cl; barrier 447 kJ/mol